[1,3] hydrogen shift, calculated (gas phase, electronic energies; closed-shell steps only; ±0.6 kcal/mol)

barrier, reaction energy in kcal/mol
O=C1NCPC12CCO2 | OC1=NCPC12CCO2 | 50.0 | 10.4
CC(C)=NC(C)/N=C\N | C=C(C)NC(C)/N=C\N | 66.7 | 3.3
C=C(C)NOCN(C)COC | [CH-]=C(C)[NH2+]OCN(C)COC | 75.1 | 70.6
CC(=O)C(C)(Br)C=O | C=C(O)C(C)(Br)C=O | 70.3 | 10.7
C=C(C)CC(=N)N(C)C | C=C(C)/C=C(/N)N(C)C | 74.3 | 10.9
CCCOC1C(=O)NN=C1C | CCCOC1C(C)=NN=C1O | 57.9 | 15.9
COC/C(C)=C\PC | COCC(C)/C=P\C | 73.2 | 0.9
COC(=O)CP(=O)(OC)OC | CO/C(O)=C/P(=O)(OC)OC | 57.2 | 11.2
COC(=O)CC(=N)CBr | CO/C(O)=C/C(=N)CBr | 68.3 | 20.3
COP(=O)(C[SiH3])OC | COP([O-])(=C[SiH3])[OH+]C | 67.9 | 59.3
C[BH-](C)/[NH+]=C/CC(N)=O | CB(C)NCCC(N)=O | 26.5 | -37.4
C/C=C(\N)N(CC)CF | C/C=C(\[NH-])[NH+](CC)CF | 51.4 | 41.7